Computed barriers for different R in [R]C(C=O)COC(F)(F)F ([1,3] hydrogen shift) (gas phase, no zero-point energy; closed-shell steps only; lowest routes found; machine-learned potential)

R = trifluoromethoxy: O=CC(COC(F)(F)F)OC(F)(F)F → O/C=C(\COC(F)(F)F)OC(F)(F)F

| R | barrier (kcal/mol) | reaction energy (kcal/mol) |
|---|---|---|
| H | 70.2 ± 0.6 | 7.2 ± 0.6 |
| dimethylamino | 69.9 ± 0.8 | 4.4 ± 0.8 |
| trifluoromethoxy | 69.6 ± 1.0 | 7.3 ± 1.0 |
| fluoro | 71.0 ± 0.7 | 9.0 ± 0.7 |
| 4-(trifluoromethyl)phenyl | 68.5 ± 1.3 | 4.5 ± 1.3 |